Computed activation energies (gas phase, electronic energies)

C=C=CC(=N)C(=C)C

| product | barrier (kcal/mol) |
|---|---|
| C=C1C=C(C(=C)C)N1 | 37 ± 1 |
| C=C=CC1=NC1(C)C | 72 ± 2 |

---

C[SiH2]C(=S)Cl

| product | barrier (kcal/mol) |
|---|---|
| C[Si@H]1S[C@@H]1Cl | 50 ± 1 |
| C[SiH]=C=S.Cl | 53 ± 1 |
| C/[SiH]=C(/S)Cl | 59 ± 2 |